Loss of methylamine, calculated barrier and reaction energy (electronic energies, gas phase; products apart; closed-shell steps only; machine-learned potential, ±0.03 eV)

(barrier, reaction energy; eV)
CCC(N)(CCO)NC → CCC(=N)CCO.CN: 2.21, 0.60
NCC(O)(F)C(=O)CC1CC1 → CN.O=C(F)C(=O)CC1CC1: 3.97, 0.75
C=C=C(C)C(C)(O)NC → C=C=C(C)C(C)=O.CN: 1.71, 0.31
C=C(C)C(C)(O)NC → C=C(C)C(=C)O.CN: 3.04, 0.80
CN[C@@](C)(CO)[C@@H](F)C=N → C=C(CO)C(F)C=N.CN: 3.24, 0.90
C=C(C)C(C)(O)NC → C=C(C)C(C)=O.CN: 1.64, 0.32
CNC(O)=C=C=O → CN.O=C=C=C=O: 1.90, 0.40
CNC(C)(NC)C(C)(C)S → C/N=C(/C)C(C)(C)S.CN: 2.44, 0.59